Loss of ammonia, calculated (gas phase, electronic energies; products apart; closed-shell steps only; from a machine-learned potential, ±0.6 kcal/mol)

reaction energy in kcal/mol
- C[C@H]1CCO[C@@]1(N)O → CC1CCOC1=O.N: -1.7
- C[C@H]1CC[C@](C)(N)C1=O → C=C1CCC(C)C1=O.N: +16.6
- C[C@H]1CC[C@](C)(N)C1=O → CC1=CCC(C)C1=O.N: +9.5
- CCN(C=O)CCN → C=CN(C=O)CC.N: +10.4
- CC(C)=C(N)CNN → CC(C)=C(N)C=N.N: -18.6
- C[C@H]1CCO[C@@]1(N)O → CC1=C(O)OCC1.N: +22.7
- NC(F)(S)C(O)(O)CO → N.O=C(CO)C(O)(F)S: +18.6